Easiest reactions found, calculated (electronic energies, gas phase; reactants and products apart; closed-shell steps only; from a machine-learned potential)

Reactions of ON(C#CF)C1CC1
- OC(F)=C=NC1CC1: activation energy 45.5 ± 2.1 kcal/mol, energy change -59.9 ± 0.6 kcal/mol  ([1,3] shift of a group)

Reactions of N=C=CC(O)B(N)NO
- C#CN.NB(C=O)NO: activation energy 43.7 ± 0.7 kcal/mol, energy change +32.3 ± 0.6 kcal/mol
- N#C/C=C\B(N)NO.O: activation energy 44.5 ± 0.7 kcal/mol, energy change -20.5 ± 0.6 kcal/mol  (loss of water)
- N=C1CC(O)B(N)NO1: activation energy 49.6 ± 0.6 kcal/mol, energy change -27.1 ± 0.6 kcal/mol
- N=C1CC(O)B(N)N1O: activation energy 57.2 ± 0.6 kcal/mol, energy change -37.5 ± 0.6 kcal/mol
- C=C=N.NB(C=O)NO: activation energy 63.0 ± 0.6 kcal/mol, energy change +18.2 ± 0.6 kcal/mol
- N#CCC(O)B(N)NO: activation energy 64.1 ± 0.6 kcal/mol, energy change -29.1 ± 0.6 kcal/mol

Reactions of C/C=C(\O)C(C)CN
- CCC(=O)C(C)CN: activation energy 66.0 ± 0.6 kcal/mol, energy change -8.1 ± 0.6 kcal/mol  ([1,3] hydrogen shift)
- CC[C@]1(O)NC[C@@H]1C: activation energy 74.4 ± 0.6 kcal/mol, energy change +6.4 ± 0.6 kcal/mol
- CC=C=O.CCCN: activation energy 93.7 ± 0.6 kcal/mol, energy change +23.5 ± 0.6 kcal/mol
- C/C=C(\O)CC.C=N: activation energy 106.0 ± 0.6 kcal/mol, energy change +26.1 ± 0.6 kcal/mol

Reactions of CNC[C@H]1C[C@H]1F
- CNC/C=C(/C)F: activation energy 70.2 ± 0.5 kcal/mol, energy change -13.8 ± 0.5 kcal/mol
- C=C(CF)CNC: activation energy 74.5 ± 0.5 kcal/mol, energy change -9.0 ± 0.5 kcal/mol
- CNCC1C=C1.F: activation energy 79.6 ± 0.5 kcal/mol, energy change +36.4 ± 0.5 kcal/mol  (loss of hydrogen fluoride)

Reactions of C=C(O)NCN.CP1CC(=O)N1
- C=C(O)NCN.CP12=NC1(O)C2: activation energy 18.9 ± 0.8 kcal/mol, energy change +15.2 ± 0.8 kcal/mol

Reactions of CCP1C(=O)C1N
- CC/P=C(\N)C=O: activation energy 44.5 ± 0.6 kcal/mol, energy change -23.3 ± 0.5 kcal/mol